Calculated barriers for different R in [R]CC(CC#N)C(=O)O (loss of carbon dioxide) (gas phase, no zero-point energy; products apart; closed-shell steps only; lowest routes found; ±0.6 kcal/mol)

R = chloro: N#CCC(CCl)C(=O)O → N#CCCCCl.O=C=O

barrier, reaction energy (kcal/mol)
carboxy: 76, -8
H: 77, -6
silyl: 78, -6
chloro: 79, -8
amino: 81, -5